Addition: 6 computed examples (gas phase, electronic energies; relative to separate molecules; closed-shell steps only)

(barrier, reaction energy; kJ/mol)
Br.CSC(=O)CC#N>>CSC(O)(Br)CC#N  95 ± 2  -1 ± 2
C=CO.CSC(=O)CCC(=O)O>>CSC(=O)CCC(=O)OC(C)O  112 ± 4  -84 ± 4
C1=CCC=C1.CSC(=O)CS>>CS/C([O-])=C\[SH+]C1C=CCC1  158 ± 3  84 ± 3
C=C/C=C/OC.CSC(=O)CC#N>>CO/C=C/CCO/C(=C\C#N)SC  197 ± 4  22 ± 4
C1=CCC=C1.CSC(C)=O>>CC(=O)SCC1C=CCC1  225 ± 9  -82 ± 3
CSC(=O)CC1CO1.c1c[nH]cn1>>O=C(C[C@H]1CO1)SC[C@H]1N=CCN1  301 ± 4  21 ± 4